Isomers, calculated energies in kcal/mol (gas phase, electronic energies; best shapes found; machine-learned potential, ±0.6 kcal/mol)

CC1(C)CCC(=N)CC1 < CC1(C)CC[C@]2(N)C[C@H]12 < CCC(C)(C)C1CC1=N
0, 15, 42

CCCC1CCC(=O)S1 < C[C@H]1C[C@H](S)CCC1=O < C[C@H]1C[C@H]2CC[C@]1(O)S2
0, 5, 8

C=C/C=C/CCP(=O)(OC)OC < C=CC/C=C\CP(=O)(OC)OC < C=CC/C=C\C=P(O)(OC)OC
0, 5, 42

C#CC/C=C1/CC=NN1 < C#CC[C@H]1N=N[C@@H]2C[C@H]12 < C#CC[C@H]1[C@@H]2CC=NN12 < C#CC/C=C/CC=[N+]=[N-] < C#CC/C=C/CC1N=N1
0, 11, 14, 19, 26

C[C@H]1CC(=O)C[C@@H]1[SiH3] < CC(=O)C/C(C)=C/[SiH3] < C=C(O)C/C(C)=C/[SiH3]
0, 14, 25

CC1=NC(C)(C)OC1C < CC(C)=NC(C)(C)C=O < C=C(C)NC(C)(C)C=O < C=C(C)N1C(O)C1(C)C
0, 15, 17, 34